Calculated relative energies of isomers, kJ/mol (gas phase, electronic energies; best shapes found)

| isomer | energy |
|---|---|
| CCC(=N)C(F)C=N | 0 |
| C/C=C(\N)C(F)C=N | 3 ± 2 |
| CCC1=N[C@@H](N)[C@@H]1F | 31 ± 2 |

| isomer | energy |
|---|---|
| [O-][N+]1=C[C@@H]2CCC[C@@H]2O1 | 0 |
| O=[N+]([O-])[C@H]1[C@@H]2CCC[C@@H]21 | 13 ± 3 |
| O=NO[C@H]1[C@@H]2CCC[C@@H]21 | 37 ± 3 |

| isomer | energy |
|---|---|
| CC1C=C(Br)C(O)=N1 | 0 |
| OC1=NCCC=C1Br | 9 ± 2 |
| CC1C=NC(O)=C1Br | 35 ± 2 |
| C=C/C=C(/Br)C(=N)O | 63 ± 2 |
| OC1=C(Br)[C@@H]2C[C@@H]2N1 | 103 ± 2 |
| N[C@H]1C[C@H]1C(Br)=C=O | 160 ± 2 |

| isomer | energy |
|---|---|
| CCC1=CCCC1 | 0 |
| CCC1C=CCC1 | 9 ± 1 |
| C[C@@H]1[C@H]2CCC[C@@H]12 | 31 ± 1 |

| isomer | energy |
|---|---|
| CC(=O)CC1CC1 | 0 |
| O=CCCC1CC1 | 25 ± 1 |
| OC/C=C/C1CC1 | 75 ± 1 |
| OC/C=C\C1CC1 | 79 ± 1 |
| CC/C=C/C1CO1 | 85 ± 1 |
| C1CC1CC1CO1 | 118 ± 1 |
| C1CC1C1COC1 | 120 ± 1 |

| isomer | energy |
|---|---|
| CC#C/C(=C\C(N)Cl)CCCl | 0 |
| CC#C[C@@H](CCCl)[C@@H](Cl)C=N | 15 ± 3 |
| CC#CC(CCCl)/C(Cl)=C\N | 16 ± 3 |

| isomer | energy |
|---|---|
| CCC(OC=N)C(C)=N | 0 |
| CC/C(OC=N)=C(\C)N | 19 ± 3 |
| CCC(=O)/C(C)=N\NC | 56 ± 3 |
| C=NNC(C)C(=O)CC | 81 ± 3 |
| CCC1=C(C)NNCO1 | 87 ± 3 |

| isomer | energy |
|---|---|
| NC1COC=CS1 | 0 |
| C=C(N)SCC=O | 14 ± 2 |
| N=CCO/C=C\S | 84 ± 2 |
| N/C=C/O/C=C\S | 93 ± 2 |
| N=CCOCC=S | 99 ± 2 |

| isomer | energy |
|---|---|
| COCC(=O)SC | 0 |
| COC(C=O)SC | 51 ± 2 |
| COCC(=S)OC | 62 ± 2 |
| COC1(SC)CO1 | 118 ± 2 |

| isomer | energy |
|---|---|
| C[C@H](Cl)[C@@H](C)Cl | 0 |
| CC(C)C(Cl)Cl | 12 ± 2 |
| CC(C)[CH-][Cl+]Cl | 263 ± 2 |